Calculated relative energies of isomers, kcal/mol (gas phase, no zero-point energy; best shapes found)

O=C1CNC(=S)OC1Br < O=C[C@@H]1NC(=S)O[C@H]1Br < OCc1[nH]c(=S)oc1Br < OCC1=NC(=S)OC1Br < S=C1N[C@]2(CO2)[C@H](Br)O1 < N=C1COC(=S)OC1Br < SC1=N[C@]2(CO2)[C@H](Br)O1 < O=CC1(NC(=S)Br)CO1
0.0, 1.2 ± 0.7, 5.1 ± 0.6, 8.8 ± 0.6, 17.2 ± 0.6, 17.9 ± 0.6, 25.1 ± 0.7, 29.9 ± 0.7

---

C=C(CN)CC(=O)CC < C/C=C1/CC(CN)CO1 < C/C=C/CC(C=O)CN < CC#CCC(CN)CO < CCNCC1C[C]OC1
0.0, 2.4 ± 0.6, 6.8 ± 0.6, 26.9 ± 0.6, 52.2 ± 0.6

---

CCCOC(N)C#N < CCCOC(=N)C=N < CCCOC(N)=C=N
0.0, 0.5 ± 0.6, 30.3 ± 0.6

---

O=C1CC(O)=C(C=S)C1 < O=C1CC(=O)/C(=C/S)C1 < O=C1CC(O)=C/C1=C\S < C=C(O)CC(=C=O)C=S < O=C1C[C@]2(O)C[C@]12C=S
0.0, 1.4 ± 0.6, 6.8 ± 0.6, 26.9 ± 0.7, 38.9 ± 0.6

---

CC1(F)CC(=O)CCO1 < CC1(F)C=C(O)CCO1 < CC(=O)/C=C(/O)CCF < C=C/C(O)=C\C(C)(O)F < C/C(F)=C/C(O)CC=O < CCOC(C)(F)C=C=O
0.0, 8.8 ± 0.6, 13.4 ± 0.6, 21.5 ± 0.6, 25.2 ± 0.6, 26.0 ± 0.6

---

CC(=O)C(=O)C1=CNOCC1 < C=C(O)C(=O)C1=CNOCC1 < C[C@H]1O[C@@H]2NOCC=C2C1=O < C=C/C(=C\NO)C(=O)C(C)=O < CC(=O)C(=O)C1=C[NH+]([O-])CC1
0.0, 6.8 ± 0.8, 10.1 ± 0.8, 14.7 ± 0.8, 23.1 ± 0.8

---

CC(N)(O)C=C=S < C[C@]1(N)O[C@]12CS2 < CC(N)(O)C1=CS1
0.0, 12.1 ± 0.5, 28.7 ± 0.5

---

CC1(C)SC(=S)C(=N)C1N < CC1=C(N)C(=N)C(S)(S)C1 < C[C@H]1CSC(=S)C(=N)[C@H]1N < C[C@H]1CSC(=S)C(=N)[C@@H]1N < C=C(C)C(N)C(=N)C(=S)S
0.0, 2.0 ± 0.7, 4.7 ± 0.7, 4.8 ± 0.7, 22.0 ± 0.7

---

C/C(S)=N/C(N)CNC=O < C[C@]1(S)N=C(N)CN[C@@H]1O < CC(S)(C=O)/N=C(/N)CN < C/C(S)=N/C(N)C/N=C/O < C[C@]1([S-])NC(=[NH2+])CN[C@@H]1O
0.0, 0.9 ± 0.7, 11.5 ± 0.7, 12.8 ± 0.7, 16.2 ± 0.7

---

N=C1CCCO/C1=N\SS < N=C(CCC=O)/C(S)=N\S < N=C1CCCOC12SN2S < N=C1CCCOC1(S)N=S < N=C1CCCOC1([S-])[NH+]=S < N=C(CCCO)C(=S)N=S < [NH-]C1=CCCOC1(S)[NH+]=S
0.0, 17.7 ± 2.1, 33.6 ± 2.1, 35.5 ± 2.1, 36.5 ± 2.1, 41.1 ± 2.1, 48.7 ± 2.1